Calculated reaction energies (gas phase, no zero-point energy; products apart, ions in contact; closed-shell steps only; from a machine-learned potential)

product, reaction energy (kJ/mol)

From CC1CC(Cl)=CN1
C=C(Cl)[CH-]/[NH+]=C/C	+168 ± 2
C=C(Cl)[CH-]/[NH+]=C\C	+141 ± 2
CC1(Cl)[CH-][NH+]=CC1	+104 ± 2
C[C@H]1C=C[C@@H](Cl)N1	-12 ± 2

* * *

From COCCC(=C=S)C(=O)N=S
COCCC1=C(N=S)OC1=S	+85 ± 9
COCCC#C[S-].O=C=[N+]=S	+137 ± 9

* * *

From C=CC(C)(S)CO
C/C=C(\C)S.C=O	+77 ± 2
C[C@H]1S[C@]1(C)CO	-33 ± 2
C[C@H]1OC[C@@]1(C)S	+28 ± 2
CC1(S)CCOC1	-33 ± 2

* * *

From OCCC1(P)CC1
CCC(=P)CCO	-32 ± 2
C=CC1(P)CC1.O	+46 ± 2
CC/C(P)=C\CO	-22 ± 2
OCC=C1CC1.P	+150 ± 2
O=CCC1(P)CC1.[H][H]	+102 ± 2
C=O.CC1(P)CC1	+74 ± 2
CCO.P=C1CC1	+128 ± 2